[1,6] hydrogen shift, calculated reaction energy and barrier (electronic energies, gas phase; closed-shell steps only)

(reaction energy, barrier; kcal/mol)
C=C(/C=N/C)C(Cl)CSN>>C[N-]/C=C(\C)C(Cl)C[S+]=N  +40.0 ± 2.1  51.1 ± 2.1
C/C=C(\S)C(C)=C=NN>>C=C/C(S)=C(/C)[C]NN  +26.4 ± 0.6  63.0 ± 0.6
C=C(O)N(C)C#CO>>C/C(O)=[N+](/C)C#C[O-]  -11.6 ± 0.6  35.3 ± 0.6
C=NPC#CC1CS1>>CN=[PH]=C=C=C1CS1  +41.3 ± 0.6  61.8 ± 0.6
C=C(N)C(=S)COC>>C=[O+]C/C([S-])=C(\C)N  +32.9 ± 2.1  45.3 ± 2.1
C=C(C)C(=O)/C(=C/C)NN>>C/C=C(\[NH+]=N)C([O-])=C(C)C  +38.4 ± 2.1  48.3 ± 2.1
C=C=NC1CCCB1N>>CC#[N+]C1CCC[B-]1=N  +49.7 ± 0.6  55.8 ± 0.6
C=C(C)C[SiH2]S(C)=O>>C=C([CH2-])C[SiH2][S+](C)O  +43.9 ± 0.7  49.7 ± 0.6